Isomers, calculated energies in kcal/mol (gas phase, no zero-point energy; best shapes found; ±0.6 kcal/mol)

isomer,energy
C=NN1CC(CN)C1=C,0.0
C=C1C2CNCNN1C2,7.0
C#CC(CN)C/N=N/C,11.0
[CH]NN1CC(CN)C1=C,43.1

isomer,energy
CCC(=N)C(C)SN,0.0
C/C=C(/N)CCSN,5.4
CC(SN)C1(N)CC1,13.8
C[C-](SN)C1([NH3+])CC1,71.9

isomer,energy
C=CC(C)CNCO,0.0
CC1CCN(O)CC1,8.5
C[C@@H]1CC[C@H](NO)C1,11.1
C[C@@H]1CCN(O)[C@H]1C,12.3
C=CC(C)CCNO,29.8

isomer,energy
CP1CCC1(C)P,0.0
CPC/C=C(\C)P,4.6
C=CC(C)(P)PC,7.3